Computed reactions, easiest found (gas phase, electronic energies; products apart; closed-shell steps only; ±0.6 kcal/mol)

product, barrier, reaction energy (kcal/mol)

C#COC(C)(C=S)OCN
C/C(=C\SC=C=O)OCN	9.3	-38.9
C=C=O.CC(=C=S)OCN	33.8	-9.4
C#CO/C(C)=C/S.NC=O	42.5	-4.4
C#COC(C)(O)C=S.C=N	45.8	16.2
C#COC1(C)CSNCO1	59.1	-9.6

C/C=C/N=C(\N)CC
CC/C=N\C(=N)CC	33.2	2.9

C=C(O)C(C)(N)CF
CC(=O)C(C)(N)CF	60.1	-8.7
C=C(O)C(=C)CF.N	72.1	19.3
C=C(O)/C(C)=C/F.N	78.1	16.0
C=C=O.CC(N)CF	95.4	19.9